Computed reactions, easiest found (electronic energies, gas phase; reactants and products apart; closed-shell steps only; from a machine-learned potential)

# C=C1C[C@H]2[C@H](C)[C@@]2(O)S1
1. C[C@@H]1C(=O)S[C@@]2(C)C[C@@H]12; reaction energy -22.9 ± 0.6 kcal/mol, Ea = 53.2 ± 0.7 kcal/mol
2. C=C(S)C[C@@H]1C(=O)[C@H]1C; reaction energy 20.7 ± 0.6 kcal/mol, Ea = 61.4 ± 0.6 kcal/mol
3. CC(=S)CC1C(C)=C1O; reaction energy 32.6 ± 0.6 kcal/mol, Ea = 63.4 ± 0.6 kcal/mol
4. C=C1CCC(C)C(=O)S1; reaction energy -26.5 ± 0.6 kcal/mol, Ea = 69.3 ± 0.6 kcal/mol
5. C=C1CC=C(C(C)O)S1; reaction energy -9.6 ± 0.6 kcal/mol, Ea = 73.0 ± 2.1 kcal/mol
6. C=C=C[C@H]1[C@H](C)[C@@]1(O)S; reaction energy 30.4 ± 0.7 kcal/mol, Ea = 82.6 ± 0.6 kcal/mol


# C=C=CCOC#CC
1. C=CC(=C)C(C)=C=O; reaction energy -55.0 ± 0.3 kcal/mol, Ea = 18.7 ± 0.3 kcal/mol


# CS[C@H](F)O[C@@H](C)O
1. CC=O.CSC(O)F; reaction energy 11.6 ± 0.6 kcal/mol, Ea = 47.5 ± 0.6 kcal/mol
2. C=COC(F)SC.O; reaction energy 22.7 ± 0.6 kcal/mol, Ea = 74.3 ± 0.6 kcal/mol
3. CC(O)OC=S.CF; reaction energy 20.3 ± 0.6 kcal/mol, Ea = 83.5 ± 0.6 kcal/mol


# C#C/C(C)=N/O.C=C(O)CC=N
1. C=C(CC(=O)CC=N)/C(C)=N/O; reaction energy -50.0 ± 0.8 kcal/mol, Ea = 25.7 ± 0.8 kcal/mol


# CC1=CCCCC1N
1. CC1=CCCC=C1.N; reaction energy 13.1 ± 0.6 kcal/mol, Ea = 60.5 ± 0.6 kcal/mol
2. C=C.C=C/C(C)=C/N; reaction energy 40.0 ± 0.6 kcal/mol, Ea = 62.9 ± 0.6 kcal/mol
3. C=CCC/C(C)=C/N; reaction energy 19.8 ± 0.6 kcal/mol, Ea = 86.4 ± 0.6 kcal/mol
4. CC/C=C\C(C)=C\N; reaction energy 16.5 ± 0.6 kcal/mol, Ea = 94.2 ± 2.1 kcal/mol
5. C=C[C@H](C)[C@H](N)C=C; reaction energy 24.7 ± 0.6 kcal/mol, Ea = 94.4 ± 0.6 kcal/mol


# CC1=C=CCON1C
1. C#C/C(C)=N/C.C=O; reaction energy -30.0 ± 0.6 kcal/mol, Ea = 6.9 ± 0.6 kcal/mol


# NC#CC(N)(O)C=O
1. N.NC#CC(=O)C=O; reaction energy 8.4 ± 0.6 kcal/mol, Ea = 38.3 ± 0.6 kcal/mol
2. NC#C[C@]1(N)O[C@@H]1O; reaction energy 13.7 ± 0.6 kcal/mol, Ea = 40.6 ± 0.6 kcal/mol
3. N=C=C1[C@H](O)[C@@]1(N)O; reaction energy 14.8 ± 0.6 kcal/mol, Ea = 42.3 ± 0.6 kcal/mol
4. NC=C=C(N)O.[C-]#[O+]; reaction energy -5.8 ± 0.6 kcal/mol, Ea = 42.4 ± 0.6 kcal/mol
5. N=C=C1[C@H](O)[C@]1(N)O; reaction energy 14.9 ± 0.6 kcal/mol, Ea = 44.3 ± 0.6 kcal/mol
6. N=C(C#CN)C=O.O; reaction energy 8.6 ± 0.6 kcal/mol, Ea = 56.5 ± 0.6 kcal/mol
7. N=C=CC(N)(O)C=O; reaction energy -13.2 ± 0.6 kcal/mol, Ea = 75.4 ± 0.6 kcal/mol


# C=NO/C(=N/C)C(C)(O)SC
1. C#N.CNC(=O)C(C)(O)SC; reaction energy -55.8 ± 0.8 kcal/mol, Ea = 23.6 ± 0.8 kcal/mol
2. C=NO/C(=N/C)C(C)=O.CS; reaction energy 10.8 ± 0.8 kcal/mol, Ea = 47.5 ± 0.8 kcal/mol
3. C=NO/C(N=C)=C(/C)O.CS; reaction energy 17.1 ± 0.8 kcal/mol, Ea = 54.9 ± 0.8 kcal/mol
4. C=NO/C(=N/C)C(=C)O.CS; reaction energy 21.4 ± 0.8 kcal/mol, Ea = 57.6 ± 2.1 kcal/mol
5. C=NO/C(=N/C)C(=C)SC.O; reaction energy 11.7 ± 0.8 kcal/mol, Ea = 70.3 ± 0.8 kcal/mol


# C/C=C(\C)C(=S)OC(=S)CO
1. CC(=C=S)C(C)SC(=O)CO; reaction energy -4.1 ± 0.8 kcal/mol, Ea = 34.5 ± 0.8 kcal/mol
2. CC1=C2O[C@](CO)(SS2)[C@@H]1C; reaction energy 22.9 ± 0.8 kcal/mol, Ea = 56.2 ± 0.8 kcal/mol
3. C/C=C(\C)C1OC(=S)COS1; reaction energy 13.3 ± 0.8 kcal/mol, Ea = 79.5 ± 0.8 kcal/mol


# CC1=CC(S)N1C(N)N
1. CC(/C=C/S)=N\C(N)N; reaction energy -15.6 ± 0.6 kcal/mol, Ea = 24.1 ± 0.6 kcal/mol
2. C/C(=C/C=S)NC(N)N; reaction energy -26.8 ± 0.6 kcal/mol, Ea = 29.4 ± 0.6 kcal/mol
3. CC1=CC([S-])[NH+]1C(N)N; reaction energy 19.1 ± 0.6 kcal/mol, Ea = 30.3 ± 0.6 kcal/mol
4. CC1=[N+](C(N)N)C([S-])C1; reaction energy 4.8 ± 0.7 kcal/mol, Ea = 33.5 ± 0.6 kcal/mol
5. CC1=NC(S)C1.N=CN; reaction energy 3.0 ± 0.6 kcal/mol, Ea = 41.7 ± 0.6 kcal/mol
6. CC1=CC(S)N1C=N.N; reaction energy 9.1 ± 0.6 kcal/mol, Ea = 57.8 ± 0.6 kcal/mol


# CC(C)[C@H]1C[C@H]1SN
1. CC(C)/C=C/CSN; reaction energy -6.5 ± 0.6 kcal/mol, Ea = 67.3 ± 0.6 kcal/mol
2. C=C(CC(C)C)SN; reaction energy -7.7 ± 0.6 kcal/mol, Ea = 72.7 ± 2.1 kcal/mol


# BC1=C=C(C)C(=O)CC1
1. B=CC1=C(C)C(=O)CC1; reaction energy -26.7 ± 0.6 kcal/mol, Ea = 16.1 ± 0.7 kcal/mol
2. BC(C#CC)CC=C=O; reaction energy 10.1 ± 0.7 kcal/mol, Ea = 60.8 ± 0.6 kcal/mol
3. B=C1CCC2(O)C(C)=C12; reaction energy 47.7 ± 0.7 kcal/mol, Ea = 63.6 ± 0.7 kcal/mol